Loss of acetic acid, calculated (electronic energies, gas phase; products apart; closed-shell steps only; from a machine-learned potential)

(barrier, reaction energy; kcal/mol)
CC(=O)OC1=CCCC1 → C1=CCCC=1.CC(=O)O: 89.1 ± 0.5, 80.9 ± 0.4
CCSC(C)C(C)(O)O → CC(=O)O.CCSCC: 80.8 ± 0.6, 1.4 ± 0.6
CC(=O)OC1=CCCC1C1CCC1 → C1=CCCC=1C1CCC1.CC(=O)O: 91.3 ± 0.6, 72.2 ± 0.6
O=C(O)CC1C=CCC1 → C1=CCC=C1.CC(=O)O: 71.1 ± 0.4, 18.3 ± 0.4
CC(=O)OC1C=CCC1 → C1=CCC=C1.CC(=O)O: 44.4 ± 0.4, 11.6 ± 0.4
O=C(O)CC1CCC=C1OC(F)(F)F → CC(=O)O.FC(F)(F)OC1=CCC=C1: 74.6 ± 1.0, 19.8 ± 1.0
O=C(O)C[C@@H]1CCC=C1[C@@H]1CO1 → C1=CC(C2CO2)=CC1.CC(=O)O: 71.6 ± 0.5, 18.7 ± 0.5
CSCOC(C)(O)O → CC(=O)O.CSCO: 33.0 ± 0.6, -2.8 ± 0.6
CC(=O)OC1CCC=C1C#N → CC(=O)O.N#CC1=CCC=C1: 65.3 ± 0.8, 11.6 ± 0.8